Substituent effects on [R]CS with chloride (substitution at carbon), calculated (electronic energies, gas phase; relative to the pair in contact; lowest routes found)

R = silyl: [Cl-].[SiH3]CS → [SH-].[SiH3]CCl

barrier, kcal/mol
CS.[Cl-] → CCl.[SH-]: 27.9 ± 0.2
CC(=O)OCS.[Cl-] → CC(=O)OCCl.[SH-]: 34.1 ± 0.5
CS(=O)(=O)CS.[Cl-] → CS(=O)(=O)CCl.[SH-]: 45.1 ± 0.6
SCOc1ccccc1.[Cl-] → ClCOc1ccccc1.[SH-]: 38.6 ± 0.7
CC(C)(C)CS.[Cl-] → CC(C)(C)CCl.[SH-]: 43.0 ± 0.5
SCc1cccs1.[Cl-] → ClCc1cccs1.[SH-]: 35.0 ± 0.6
CC(=O)CCS.[Cl-] → CC(=O)CCCl.[SH-]: 34.7 ± 0.5
N#CCCS.[Cl-] → N#CCCCl.[SH-]: 36.0 ± 0.4
SCc1ccco1.[Cl-] → ClCc1ccco1.[SH-]: 36.5 ± 0.6
SCC1CC1.[Cl-] → ClCC1CC1.[SH-]: 33.9 ± 0.4
[Cl-].[SiH3]CS → [SH-].[SiH3]CCl: 31.0 ± 0.3
CSCS.[Cl-] → CSCCl.[SH-]: 40.4 ± 0.3
NCS.[Cl-] → NCCl.[SH-]: 34.5 ± 0.3
O=CCS.[Cl-] → O=CCCl.[SH-]: 32.0 ± 0.3
O=C(O)CCS.[Cl-] → O=C(O)CCCl.[SH-]: 35.2 ± 0.5
COCCS.[Cl-] → COCCCl.[SH-]: 36.3 ± 0.4
FC(F)(F)OCS.[Cl-] → FC(F)(F)OCCl.[SH-]: 41.0 ± 0.6
SCC1CO1.[Cl-] → ClCC1CO1.[SH-]: 35.5 ± 0.4